Easiest calculated reactions found for O=CC[SiH3], by partner (gas phase, no zero-point energy; relative to separate molecules; machine-learned potential)

| partner | products | barrier (kcal/mol) | reaction energy (kcal/mol) |
|---|---|---|---|
| acetic acid | CC(=O)OC(O)C[SiH3] | 8.1 ± 0.6 | -12.2 ± 0.6 |
| formic acid | O=COC(O)C[SiH3] | 9.0 ± 0.5 | -11.8 ± 0.5 |
| hydrogen bromide | OC(Br)C[SiH3] | 11.0 ± 0.4 | -11.4 ± 0.4 |
| ozone | O=C(C[SiH3])OOO | 14.7 ± 2.1 | -65.7 ± 0.7 |
| cyclopentadiene | [SiH3]C[C@H]1O[C@H]2C=C[C@@H]1C2 | 23.7 ± 0.6 | -8.1 ± 0.6 |
| methyl vinyl ether | COC(C)O/C=C\[SiH3] | 32.0 ± 0.6 | -12.7 ± 0.6 |
| hydrogen sulfide | OC(S)C[SiH3] | 32.0 ± 0.4 | -9.4 ± 0.3 |
| isoprene | C/C=C(/C)C[SiH2]CC=O | 32.1 ± 0.6 | -31.9 ± 0.6 |